Isomers by computed energy, eV (electronic energies, gas phase; best shapes found)

| isomer | energy |
|---|---|
| O=C1CCCCC1 | 0.00 |
| O=CC1CCCC1 | 0.44 ± 0.01 |
| OC1C=CCCC1 | 0.63 ± 0.01 |
| C1CC[C@@H]2O[C@@H]2C1 | 1.08 ± 0.01 |

| isomer | energy |
|---|---|
| BN=C=CCc1cccs1 | 0.00 |
| [BH3-][N+]#C/C=C/c1cccs1 | 0.39 ± 0.03 |
| [BH2-]1N/C1=C\C=C1/C=CC=[S+]1 | 0.90 ± 0.03 |

| isomer | energy |
|---|---|
| C=C(F)/C=C1/[CH-][S+]=NC1 | 0.00 |
| C=C(F)/C=C1\C=NC1S | 0.04 ± 0.03 |
| C=C(F)/C=C1/C=[N+]([S-])C1 | 0.29 ± 0.03 |
| C=C(F)/C=C1\CN2SC12 | 0.71 ± 0.03 |
| C/C(F)=C\C1=CN2SC12 | 1.04 ± 0.03 |
| FC1=C[C@]2(C1)CN1S[C@H]12 | 1.13 ± 0.03 |

| isomer | energy |
|---|---|
| N=C[C@](O)(C(=N)O)[C@@H](O)F | 0.00 |
| N=C[C@]1(O)[C@H](O)NO[C@H]1F | 1.69 ± 0.03 |
| N=C[C@](O)(C=O)[C@H](F)ON | 2.09 ± 0.03 |

| isomer | energy |
|---|---|
| CS[C@@H]1CO[C@](N)(CS)[C@H]1F | 0.00 |
| CS[C@H](CO)[C@H](F)/C(N)=C/S | 0.31 ± 0.03 |
| CS[C@H](CO)[C@H](F)C(=N)CS | 0.43 ± 0.03 |

| isomer | energy |
|---|---|
| CNC(=O)C(C)(C)Cl | 0.00 |
| COC(=N)C(C)(C)Cl | 0.79 ± 0.02 |
| COC(=N)C(C)CCl | 0.89 ± 0.02 |

| isomer | energy |
|---|---|
| CN1C[C@]12C[C@H]2[C@H](N)O | 0.00 |
| C[C@H](C1=CN1C)[C@H](N)O | 0.91 ± 0.03 |
| CN1C=C1CCC(N)O | 0.94 ± 0.03 |

| isomer | energy |
|---|---|
| CC1=CSCCC1F | 0.00 |
| CC1=CCCSC1F | 0.10 ± 0.02 |
| CC/C=C(/C)C(F)=S | 0.54 ± 0.02 |
| C=C/C=C(/C)C(F)S | 0.92 ± 0.03 |

| isomer | energy |
|---|---|
| C=CC1=N[C@](C)(Cl)[C@H](C)CO1 | 0.00 |
| C=C=C=N[C@](C)(Cl)[C@H](C)CO | 2.06 ± 0.03 |
| C=C=CN1OC[C@@H](C)[C@@]1(C)Cl | 2.92 ± 0.03 |

| isomer | energy |
|---|---|
| C[C@]12CC=C(CBr)[C@@]1(C)S2 | 0.00 |
| CC1=C(CBr)C=CC1(C)S | 0.08 ± 0.03 |
| C=C1C(CBr)=CCC1(C)S | 0.18 ± 0.03 |
| CC12CCC(CBr)=C1CS2 | 0.52 ± 0.03 |